Isomers, calculated energies in kcal/mol (gas phase, no zero-point energy; best shapes found; machine-learned potential, ±0.7 kcal/mol)

OC1=CB2CCC2=CC1  0.0
C#CC1CC(O)=CB1C  1.5
CB1C2=CCC(=O)C1C2  21.2
CB1C2=CC=C(O)CC12  23.7

---

C[C@@H]1C[C@](C)(N)CC=C1[SiH3]  0.0
C[C@@H]1C[C@@]2(C)C[C@H](N2)[C@H]1[SiH3]  14.1
C/C=C(/[SiH3])C(C)CC(C)=N  16.2
C=C[C@@H]([SiH3])[C@H](C)CC(C)=N  18.7
C=C(N)C/C=C(/[SiH3])C(C)C  19.9
C=C[C@H]([SiH3])[C@H](C)CC(=C)N  21.8